Loss of carbon monoxide: 11 computed examples (gas phase, no zero-point energy; products apart; closed-shell steps only)

(barrier, reaction energy; kcal/mol)
- CC(C#N)C=O → CC=C=N.[C-]#[O+]: 54.4 ± 0.4, +24.1 ± 0.4
- CC(C)(P)C(=O)F → CC(C)(F)P.[C-]#[O+]: 94.3 ± 0.5, +18.1 ± 0.5
- CC(C#N)C=O → CCC#N.[C-]#[O+]: 76.8 ± 0.4, -3.3 ± 0.4
- O=C1NSC(=O)C1=O → O=C1NSC1=O.[C-]#[O+]: 66.0 ± 2.1, +6.4 ± 0.6
- C#CC(C)C(=O)C=O → C#CC(C)[C]O.[C-]#[O+]: 63.5 ± 0.3, +49.1 ± 0.3
- CSCC(C#N)C=O → CSCCC#N.[C-]#[O+]: 73.0 ± 0.6, -3.7 ± 0.6
- CCOC(C#CF)C=O → CCOC=C=CF.[C-]#[O+]: 36.9 ± 0.7, -20.6 ± 0.6
- O=C1SC(=O)[C@H]2C[C@@H]1CN2 → O=C1S[C@H]2C[C@@H]1CN2.[C-]#[O+]: 78.4 ± 2.1, +9.4 ± 0.7
- CC1=C(C)[SiH](S)C(=O)CO1 → CC1=C(C)[SiH](S)CO1.[C-]#[O+]: 38.8 ± 0.7, -5.2 ± 0.7
- O=C(Cl)C(=O)C(O)Cl → O=C(Cl)C(O)Cl.[C-]#[O+]: 30.0 ± 0.6, -1.2 ± 0.6
- C=C=C1CCCC(C)(O)C1=O → C=C=CCCCC(C)=O.[C-]#[O+]: 65.5 ± 0.5, +15.2 ± 0.5